Computed reactions, easiest found (electronic energies, gas phase; relative to separate molecules; machine-learned potential, ±0.8 kcal/mol)

# C=C(S)C(O)P.C=C1CC1[SiH3]
→ O[C@@H](P)C(=S)CC[C@@H]1C[C@@H]1[SiH3]: barrier 22 kcal/mol, ΔE = -40 kcal/mol  (addition)